Computed reactions, easiest found (electronic energies, gas phase; reactants and products apart; ±0.7 kcal/mol)

Reactant: C=CO.[N-]=[N+]=NC(=O)CCl
Product: O=C(CCl)N1N=NCC1O
Barrier: 17 kcal/mol
Reaction energy: -32 kcal/mol

Reactant: C=CO.[N-]=[N+]=NC(=O)CCl
Product: O=C(CCl)N1CC(O)N=N1
Barrier: 23 kcal/mol
Reaction energy: -29 kcal/mol

Reactant: BO.[N-]=[N+]=NC(=O)CC=O
Product: [N-]=[NH+]/N=C(/CC=O)OBO
Barrier: 18 kcal/mol
Reaction energy: -7 kcal/mol

Reactant: BO.[N-]=[N+]=NC(=O)CC=O
Product: O=CCC1=N[NH+]=N[BH-](O)O1
Barrier: 19 kcal/mol
Reaction energy: -32 kcal/mol

Reactant: BO.[N-]=[N+]=NC(=O)CC=O
Product: N#N.O=CCC(=O)NBO
Barrier: 22 kcal/mol
Reaction energy: -115 kcal/mol

Reactant: BO.[N-]=[N+]=NC(=O)CC=O
Product: BOC(=O)CC=O.[N-]=[N+]=N
Barrier: 46 kcal/mol
Reaction energy: 6 kcal/mol

Reactant: BO.[N-]=[N+]=NC(=O)CC=O
Product: BO/N=N\NC(=O)CC=O
Barrier: 46 kcal/mol
Reaction energy: 19 kcal/mol

Reactant: C=C(OC)OCCO
Product: COC1(C)OCCO1
Barrier: 39 kcal/mol
Reaction energy: -20 kcal/mol

Reactant: C=C(OC)OCCO
Product: C=CO.COC(C)=O
Barrier: 45 kcal/mol
Reaction energy: -16 kcal/mol

Reactant: C=C(OC)OCCO
Product: COC(=O)CCCO
Barrier: 71 kcal/mol
Reaction energy: -37 kcal/mol

Reactant: C=C(OC)OCCO
Product: COC1COCCO1
Barrier: 82 kcal/mol
Reaction energy: -8 kcal/mol

Reactant: C=C(OC)OCCO
Product: C#COC.OCCO
Barrier: 86 kcal/mol
Reaction energy: 45 kcal/mol

Reactant: C=C(OC)OCCO
Product: C#COCCO.CO
Barrier: 89 kcal/mol
Reaction energy: 46 kcal/mol

Reactant: C=C(OC)OCCO
Product: C=C(OC)OC.C=O
Barrier: 90 kcal/mol
Reaction energy: 22 kcal/mol

Reactant: C=CCC(=O)N=[N+]=[N-].[N-]=[N+]=N
Product: [N-]=[N+]=NC(=O)CC1CNN=N1
Barrier: 19 kcal/mol
Reaction energy: -25 kcal/mol

Reactant: C=CCC(=O)N=[N+]=[N-].[N-]=[N+]=N
Product: [N-]=[N+]=NC(=O)CC1CN=NN1
Barrier: 21 kcal/mol
Reaction energy: -27 kcal/mol

Reactant: C=CCC(=O)N=[N+]=[N-].[N-]=[N+]=N
Product: C=CCC1(N=[N+]=[N-])N=NNO1
Barrier: 47 kcal/mol
Reaction energy: 29 kcal/mol